Calculated reactions, lowest barriers found (electronic energies, gas phase; products apart; ±0.5 kcal/mol)

reaction, barrier, reaction energy (kcal/mol)
CC1=CCNCO1 >> C=CC(C)=O.C=N  37.2  +23.0
CC1=CCNCO1 >> C=NCCC(C)=O  51.6  +1.6
CC1=CCNCO1 >> C=CC(C)OC=N  81.6  +7.1
CC1=CCNCO1 >> C/C=C\CNC=O  81.7  -7.0
CC1=CCNCO1 >> C=C=CCNCO  83.9  +31.7
C=C1CC(N)(N=O)C1 >> C=C1CON=C(N)C1  28.3  -30.0